Calculated reactions, lowest barriers found (gas phase, electronic energies; products apart; closed-shell steps only; from a machine-learned potential, ±0.5 kcal/mol)

reaction, barrier, reaction energy (kcal/mol)
CCC(OC)(C(C)=O)C(C)C >> C=O.CC/C(=C(/C)O)C(C)C  59.1  19.3
CCC(OC)(C(C)=O)C(C)C >> C=CC.CC/C(OC)=C(\C)O  63.0  30.3
CCC(OC)(C(C)=O)C(C)C >> C.CCC(OC)=C(C)C.[C-]#[O+]  93.7  21.7